Calculated reactions, lowest barriers found (gas phase, no zero-point energy; products apart; closed-shell steps only; from a machine-learned potential)

Start: CN1CN=C1CN

| product | barrier (kcal/mol) | reaction energy (kcal/mol) |
|---|---|---|
| C=N/C(CN)=N/C | 28.0 ± 0.5 | -5.6 ± 0.5 |
| C=NC.N#CCN | 49.8 ± 2.1 | -1.2 ± 0.5 |

Start: C=C1PC1O

| product | barrier (kcal/mol) | reaction energy (kcal/mol) |
|---|---|---|
| C=C(P)C=O | 25.9 ± 2.0 | -22.0 ± 0.3 |
| CC(=P)C=O | 29.8 ± 2.0 | -25.8 ± 0.3 |
| OC1CC1=P | 34.6 ± 0.3 | 6.1 ± 0.3 |
| C=C1C=P1.O | 50.4 ± 0.4 | 12.7 ± 0.3 |
| OCC1=[PH]=C1 | 78.0 ± 0.4 | 4.2 ± 0.3 |

Start: C=C(CO)C(C)CC(=O)C=N

| product | barrier (kcal/mol) | reaction energy (kcal/mol) |
|---|---|---|
| C[C@H]1C[C@@](O)(C=N)C/C1=C/O | 44.1 ± 0.8 | -12.5 ± 0.8 |
| CC1=C(CO)CC(O)(C=N)C1 | 59.2 ± 0.8 | -11.8 ± 0.8 |
| C[C@H]1CC(=O)C=NC[C@H]1CO | 85.8 ± 0.8 | -10.3 ± 0.8 |
| C=CC(C)CC(=O)C=N.C=O | 95.6 ± 0.8 | 19.4 ± 0.8 |

Start: SC12CN1O2

| product | barrier (kcal/mol) | reaction energy (kcal/mol) |
|---|---|---|
| C=NC(=O)S | 11.8 ± 2.0 | -78.5 ± 0.3 |
| C=C(S)N=O | 26.4 ± 2.1 | -27.4 ± 0.3 |

Start: CSC1CCNC1

| product | barrier (kcal/mol) | reaction energy (kcal/mol) |
|---|---|---|
| C1=CNCC1.CS | 74.9 ± 2.1 | 19.6 ± 0.5 |
| CSC1[CH-]C[NH2+]C1 | 75.1 ± 0.5 | 63.9 ± 0.5 |
| C=NCCCSC | 102.6 ± 0.5 | 12.0 ± 0.5 |
| C=NCC(C)SC | 106.1 ± 0.5 | 11.3 ± 0.5 |

Start: CCC(=N)N(O)CC

| product | barrier (kcal/mol) | reaction energy (kcal/mol) |
|---|---|---|
| C/C=N\C(=N)CC.O | 67.1 ± 0.6 | -20.5 ± 0.6 |
| C/C=C(/N)N(O)CC | 69.0 ± 0.6 | 11.2 ± 0.6 |
| C/C=C(\N)[NH+]([O-])CC | 77.0 ± 0.6 | 27.1 ± 0.6 |
| C=C.CCC(=N)NO | 81.1 ± 0.6 | 24.1 ± 0.6 |

Start: CCC(=N)CCC(C)OCS

| product | barrier (kcal/mol) | reaction energy (kcal/mol) |
|---|---|---|
| C=S.CCC(=N)CCC(C)O | 39.6 ± 0.8 | 17.4 ± 0.8 |
| C=CCCC(=N)CC.OCS | 70.6 ± 0.8 | 17.6 ± 0.8 |
| C/C=C(/N)CCC(C)OCS | 89.6 ± 0.8 | 3.0 ± 0.8 |
| CC.CC(CCC#N)OCS | 101.3 ± 0.8 | 4.0 ± 0.8 |

Start: C=N[C@H]1C[C@](C)(C#N)C1=O

| product | barrier (kcal/mol) | reaction energy (kcal/mol) |
|---|---|---|
| C=C(C)C#N.C=NC=C=O | 45.6 ± 0.7 | 24.7 ± 0.7 |
| C=N[C]CC(C)(C#N)C=O | 55.1 ± 0.7 | 28.3 ± 0.7 |
| C=NC(C=O)CC(=C)C#N | 69.3 ± 0.8 | 1.3 ± 0.7 |
| C=NC(=C=O)CC(C)=C=N | 79.0 ± 0.7 | 29.3 ± 0.7 |